Isomers, calculated energies in kJ/mol (gas phase, no zero-point energy; best shapes found; from a machine-learned potential)

isomer,energy
C=C1SP(C)C(C)=CC1=N,0
C=C(C#N)SP(C)C(=C)C,31 ± 3
C=C1[C@H]2C(=N)[C@@]2(C)SP1C,101 ± 3
C=P/C(C)=C\C(=N)C(C)=S,139 ± 3
C/P=C(\C)C1CC(=S)C1=N,152 ± 3

---

isomer,energy
C=C1CC[C@@H](O)[C@H]1C,0
C[C@H]1[C@@H](C)C=C[C@H]1O,2 ± 1
C[C@H]1[C@H]2C[C@H]2C[C@H]1O,45 ± 1
CC[C@H]1C[C@H]1CC=O,64 ± 1

---

isomer,energy
CC(CC#N)CCCN,0
CC(C=C=N)CCCN,116 ± 3
CC(C#CN)CCCN,163 ± 3

---

isomer,energy
C[C@H]1CO[C@@](C)(N)[C@@H]1O,0
C/C(N)=C(/O)C(C)CO,39 ± 3
CC(=N)[C@H](O)[C@H](C)CO,40 ± 3

---

isomer,energy
C[C@H]1CN[C@@H](O)CO1,0
C[C@H]1C[C@@H](NO)CO1,148 ± 2
COC(C)C/C=N/O,174 ± 2
C=C(CC(C)O)NO,177 ± 2
C/C=C/C(CO)NO,196 ± 2

---

isomer,energy
CCCC/C(CN)=N/O,0
CCCC/C(CN)=[NH+]/[O-],39 ± 3
CCCCC(CN)N=O,71 ± 3

---

isomer,energy
C[C@H]1S[C@@H]1C,0
CC(C)=CS,11 ± 1
CC(C)C=S,17 ± 1
C[C@H]1C[C@@H]1S,52 ± 1

---

isomer,energy
CC(N)C/C=C\[SiH2]O,0
CC(N)CC[SiH2]C=O,150 ± 2
C[C@H](N)C[C@@H]1[SiH2][C@@H]1O,238 ± 2

---

isomer,energy
CC(=O)C[C@H]1CC[C@H](C(F)F)C1=O,0
CC1=C[C@H]2CC[C@H](C(F)F)[C@@]2(O)O1,23 ± 4
CC(=O)CC1=C(O)C(C(F)F)CC1,28 ± 4
C/C(O)=C/[C@H]1CC[C@H](C(F)F)C1=O,32 ± 4
C=C(O)C[C@H]1CC[C@H](C(F)F)C1=O,55 ± 4

---

isomer,energy
N#C[C@H]1CC[C@H](C(F)(F)F)C1=O,0
N#CC1=C(O)C(C(F)(F)F)CC1,4 ± 4
N#CC1CCC(C(F)(F)F)=C1O,25 ± 4
N#CC(=C=O)CCCC(F)(F)F,67 ± 4
N#CCCCC(=C=O)C(F)(F)F,79 ± 4
C=CC(C(=O)C=C=N)C(F)(F)F,154 ± 4
N=C=CCCC(=C=O)C(F)(F)F,191 ± 4